[R]CC=O with phosphine: computed barriers for 7 substituents R (electronic energies, gas phase; reactants and products apart; closed-shell steps only; lowest routes found; from a machine-learned potential)

R = methoxymethyl: COCCC=O.P → CCOC.O=CP

barrier, reaction energy (kJ/mol)
- amino  285 ± 2  19 ± 2
- cyclopropyl  305 ± 2  10 ± 2
- tert-butyl  315 ± 2  6 ± 2
- H  319 ± 1  2 ± 1
- chloromethyl  320 ± 2  7 ± 2
- methoxymethyl  321 ± 2  9 ± 2
- difluoromethyl  325 ± 3  -3 ± 2